[1,4] hydrogen shift, calculated reaction energy and barrier (gas phase, no zero-point energy; closed-shell steps only; ±0.6 kcal/mol)

(reaction energy, barrier; kcal/mol)
C[Si]1(S)OCONC1=S | C[Si]1([S-])OCO[NH2+]C1=S | 28.8 | 31.8
N#C/N=N/C(=O)CN | N#CN/N=C(/[O-])C=[NH2+] | 6.6 | 33.8
CCN=C=C=CCCO | C/C=N\[C]/C=C\CCO | 6.0 | 53.1
CCN=C=C=CCCO | C/C=N\[C]/C=C/CCO | 6.2 | 53.7
CC1=C(C)N(C)PC1C | [CH2-][N+]1=C(C)[C@H](C)[C@H](C)P1 | 31.4 | 78.3
C=C1NCCOC1OC | COC1OC[CH-][NH+]=C1C | 25.4 | 78.6